Loss of ethane, calculated (gas phase, no zero-point energy; products apart; closed-shell steps only)

(barrier, reaction energy; kJ/mol)
CCB/C(S)=C(\O)CBr>>CC.[O-]/C(CBr)=C1\B[SH+]1  164 ± 3  116 ± 3
CC[Si](C)(C)S>>CC.C[Si](C)=S  218 ± 2  96 ± 2
CCC(=C=C(N)SC)PC>>CC.CPC#CC(=N)SC  335 ± 3  60 ± 3
CC/C(O)=C/[C@@]1(C)N[C@@H]1C>>CC.C[C@H]1N[C@]1(C)C=C=O  392 ± 3  81 ± 3
CCOC(C)CC>>CC.CC(C)C=O  416 ± 9  21 ± 1
CCC(N)(CC=O)C[SiH2]F>>CC.N=C(CC=O)C[SiH2]F  424 ± 3  66 ± 3
C=C(N)C(N)(CC)C(=C)CN>>C=C(N)C(=N)C(=C)CN.CC  429 ± 3  41 ± 3
CCC1(CBr)N=CCN1>>BrCC1=NCC=N1.CC  434 ± 3  54 ± 3
CC[C@@H](C)[C@H](Cl)C(C)(C)Cl>>CC.C[C@@H]1C[C@](C)(Cl)[C@H]1Cl  443 ± 9  88 ± 3
CC/C(N)=C/C(O)OC(C)C>>CC.CC(C)OC(O)C=C=N  448 ± 9  130 ± 3
CCC(=O)CCNC>>CC.CN1CCC1=O  449 ± 2  34 ± 2
CCC(CC)C(CCl)OC>>CC.CC/C=C(/CCl)OC  481 ± 3  81 ± 3